Calculated reactions, lowest barriers found (gas phase, electronic energies; reactants and products apart; from a machine-learned potential)

reaction, barrier, reaction energy (kcal/mol)
COC1(C)SCC=C1F>>C=O.CC1=C(F)CCS1,50.0 ± 0.6,12.2 ± 0.6
COC1(C)SCC=C1F>>CO.Cc1sccc1F,62.1 ± 0.6,0.3 ± 0.6
COC1(C)SCC=C1F>>C=C(OC)/C(F)=C\CS,62.8 ± 2.1,17.3 ± 0.6
COC1(C)SCC=C1F>>C=C1SCC=C1F.CO,65.1 ± 0.6,15.5 ± 0.6
COC1(C)SCC=C1F>>CSC/C=C(/F)C(C)=O,75.1 ± 0.6,-3.7 ± 0.6
C=C(C)C(=C)COC>>C=C(C)C(=C)C.C=O,49.1 ± 0.3,7.1 ± 0.3
C=C(C)C(=C)COC>>CC(C)=C1CCOC1,67.7 ± 2.0,-17.8 ± 0.3
C/C=N/C1(O)CCS1>>C/C=N/C(=O)CCS,27.9 ± 0.6,-13.2 ± 0.6
C/C=N/C1(O)CCS1>>CC/N=C(/O)CC=S,40.9 ± 0.6,-2.4 ± 0.6
C/C=N/C1(O)CCS1>>C/C=N/C(O)=S.C=C,57.9 ± 2.1,13.7 ± 0.6
C/C=N/C1(O)CCS1>>C=CNC1(O)CCS1,71.0 ± 0.6,5.4 ± 0.6
COn1ncnn1.FC1=CCN1>>CON1N=CNN1C1CN=C1F,42.0 ± 0.8,4.4 ± 0.8
COn1ncnn1.FC1=CCN1>>CON1N2N=CN1[C@@]1(F)NC[C@@H]21,42.5 ± 0.9,14.1 ± 0.8
COn1ncnn1.FC1=CCN1>>CON1N=NCN1C1CN=C1F,55.6 ± 0.9,5.2 ± 0.8
COn1ncnn1.FC1=CCN1>>CON1N=NCN1C1(F)C=CN1,68.6 ± 0.9,10.8 ± 0.8